Retro-[2+2] cycloaddition, calculated reaction energy and barrier (electronic energies, gas phase; products apart; closed-shell steps only)

reaction energy, barrier in kcal/mol
- C[O+]1[BH2-]C(C=O)(CO)C1 → BOC.C=C(C=O)CO: -13 ± 1, 20 ± 1
- CO[C@@H]1CC(=S)[C@H]1CN → C=C=S.CO/C=C/CN: 26 ± 1, 43 ± 1
- C[C@@H]1C[C@@H]2CN(C)N2[SiH2]1 → C=NC.CC1CC=N[SiH2]1: -11 ± 1, 43 ± 2
- CO[C@@]1(N=O)O[C@H](Cl)[C@H]1SC → CO/C(=C\SC)N=O.O=CCl: 6 ± 1, 47 ± 2
- C[C@@H]1N[C@](C)(N)P1C → C/P=C(\C)N.CC=N: 18 ± 1, 55 ± 1
- CP1CSC1Cl → C=PC.S=CCl: 34 ± 1, 55 ± 2
- CC[C@@H]1C[C@@H](Br)S1 → C=CBr.CCC=S: 29 ± 1, 58 ± 2
- O=CCC(=O)C1CCC1 → C=C.C=CC(=O)CC=O: 22 ± 1, 59 ± 2
- C[C@@H]1CO[C@H]1C#CF → C=CC.O=CC#CF: 7 ± 1, 65 ± 1
- CCC1CCC1(C)C → C=C(C)C.C=CCC: 21 ± 1, 66 ± 2